Lowest calculated barriers found (gas phase, electronic energies; products apart; closed-shell steps only)

{
 "reactant": "O=C(O)/C=C\\C=C\\CF",
 "reactions_kcal_mol": [
  {
   "product": "OC1=CC=CC(CF)O1",
   "barrier": 31.7,
   "reaction_energy": 12.4,
   "error": 0.6,
   "type": "ring closure (ring of 6)"
  },
  {
   "product": "O=C(O)[C@H]1C=C[C@H]1CF",
   "barrier": 42.3,
   "reaction_energy": 12.5,
   "error": 0.6,
   "type": "ring closure (ring of 4)"
  },
  {
   "product": "OC(O)=CC=C=CCF",
   "barrier": 50.2,
   "reaction_energy": 35.5,
   "error": 0.6,
   "type": "[1,5] hydrogen shift"
  },
  {
   "product": "O=C1C=CC(CCF)O1",
   "barrier": 65.1,
   "reaction_energy": -8.5,
   "error": 0.6
  },
  {
   "product": "O[C@]12O[C@H]1C=C[C@H]2CF",
   "barrier": 67.2,
   "reaction_energy": 27.1,
   "error": 2.1
  },
  {
   "product": "OC1=C[C@H]2[C@@H](CF)[C@H]2O1",
   "barrier": 68.2,
   "reaction_energy": 29.7,
   "error": 0.6
  },
  {
   "product": "C=C/C=C/CF.O=C=O",
   "barrier": 69.5,
   "reaction_energy": -3.1,
   "error": 0.6,
   "type": "loss of carbon dioxide"
  },
  {
   "product": "C=C/C=C\\C(F)C(=O)O",
   "barrier": 85.1,
   "reaction_energy": 6.0,
   "error": 0.6,
   "type": "[1,5] shift of a group"
  }
 ]
}

{
 "reactant": "C/C=C/[SiH3]",
 "reactions_kcal_mol": [
  {
   "product": "CC1C[SiH2]1",
   "barrier": 71.5,
   "reaction_energy": 11.3,
   "error": 2.0
  },
  {
   "product": "CCC=[SiH2]",
   "barrier": 72.8,
   "reaction_energy": 21.0,
   "error": 0.3,
   "type": "[1,3] hydrogen shift"
  },
  {
   "product": "C=CC=[SiH2].[H][H]",
   "barrier": 80.2,
   "reaction_energy": 52.5,
   "error": 0.3,
   "type": "loss of hydrogen"
  },
  {
   "product": "C=CC[SiH3]",
   "barrier": 85.1,
   "reaction_energy": 1.9,
   "error": 0.3,
   "type": "[1,3] hydrogen shift"
  },
  {
   "product": "CC1=C[SiH2]1.[H][H]",
   "barrier": 96.7,
   "reaction_energy": 47.7,
   "error": 0.3,
   "type": "loss of hydrogen"
  },
  {
   "product": "CC=C=[SiH2].[H][H]",
   "barrier": 100.2,
   "reaction_energy": 62.3,
   "error": 0.3,
   "type": "loss of hydrogen"
  },
  {
   "product": "CC#C[SiH3].[H][H]",
   "barrier": 106.1,
   "reaction_energy": 37.8,
   "error": 0.3,
   "type": "loss of hydrogen"
  },
  {
   "product": "C#C.C[SiH3]",
   "barrier": 107.5,
   "reaction_energy": 38.0,
   "error": 0.3,
   "type": "loss of acetylene"
  },
  {
   "product": "C.C#C[SiH3]",
   "barrier": 112.7,
   "reaction_energy": 27.8,
   "error": 0.3,
   "type": "loss of methane"
  }
 ]
}